Computed reactions, easiest found (electronic energies, gas phase; relative to separate molecules; machine-learned potential, ±3 kJ/mol)

product, barrier, reaction energy (kJ/mol)

C=CC(=C)C.O/C=C\c1ccco1
C=C[C@]1(C)C[C@@H]2C=C[C@@]1(/C=C\O)O2	108	-1  ([4+2] cycloaddition)
C=C[C@H](C)C[C@@H](C=O)c1ccco1	162	-77  (addition)

C=CC(=C)C.O/C=C\[SiH3]
CC1=CC[C@H]([SiH3])[C@H](O)C1	107	-157  ([4+2] cycloaddition)
C=C(C)[C@H](C)[C@@H]([SiH3])C=O	129	-104  (addition)
C=C[C@H](C)C[C@H]([SiH3])C=O	140	-103  (addition)
CC(C)=CC[SiH2]/C=C\O	142	-134  (addition)
C/C=C(/C)C[SiH2]/C=C\O	149	-129  (addition)